Computed activation energies (gas phase, electronic energies; ±1.8 kJ/mol)

reaction, barrier (kJ/mol)
CC(Cl)=C=C=O >> CC#CC(=O)Cl  152
CC(Cl)=C=C=O >> C=C(Cl)C=C=O  269
CC(Cl)=C=C=O >> C=C(Cl)C#CO  334